Calculated reactions (gas phase, electronic energies; relative to separate molecules; machine-learned potential)

reaction, barrier (kcal/mol)
C=CSCCN.PCC1N=NO1>>CC(SCCN)N1N=C(CP)O1  33.5 ± 0.8
CCOC(Br)C(C)=C=N>>CCO/C=C(/C)C(=N)Br  19.5 ± 0.6
CCOC(Br)C(C)=C=N>>Br.CCO/C=C(/C)C#N  49.1 ± 0.6
CCOC(Br)C(C)=C=N>>CC(=C=N)C=O.CCBr  59.1 ± 0.7
CCOC(Br)C(C)=C=N>>CCO[C@H](Br)[C@@]1(C)C=N1  65.2 ± 0.6
CC[C@](C)(F)OC[C@@](C)(N)Cl>>CCC(C)(F)OCC(C)=N.Cl  31.1 ± 0.8
CC[C@](C)(F)OC[C@@](C)(N)Cl>>CC[C@](C)(F)O[C@@](C)(N)CCl  45.6 ± 0.8
CC[C@](C)(F)OC[C@@](C)(N)Cl>>C=C(CC)OCC(C)(N)Cl.F  58.5 ± 0.8
CC[C@](C)(F)OC[C@@](C)(N)Cl>>C=C(N)COC(C)(F)CC.Cl  75.0 ± 0.8
CC[C@](C)(F)OC[C@@](C)(N)Cl>>C.CCC(C)(F)OCC(=N)Cl  93.8 ± 2.2
CC[C@](C)(F)OC[C@@](C)(N)Cl>>CC(=N)Cl.[CH2-][OH+]C(C)(F)CC  99.1 ± 0.8